Computed reactant, transition state and product (electronic energies, gas phase; ±0.7 kcal/mol)

C[C@@H]1C(O)=CC[C@@H]1N → C[C@@H]1C(=O)CC[C@@H]1N ([1,3] hydrogen shift)

Start (Å)
C 0.01 -0.42 1.77
C 0.76 -0.11 0.48
C 0.60 1.33 0.10
O 1.29 2.24 0.83
C -0.27 1.53 -0.90
C -0.82 0.21 -1.36
C 0.18 -0.81 -0.77
N -0.29 -2.15 -0.50
H 0.12 -1.47 2.03
H 0.41 0.18 2.59
H -1.05 -0.19 1.67
H 1.81 -0.36 0.61
H 1.07 3.13 0.52
H -0.57 2.49 -1.29
H -1.83 0.03 -0.96
H -0.89 0.12 -2.45
H 1.00 -0.90 -1.48
H -0.55 -2.61 -1.36
H -1.13 -2.12 0.07

Saddle point (Å), 63.7 kcal/mol above the start
C 0.17 -0.50 1.81
C 0.84 -0.14 0.48
C 0.71 1.32 0.20
O 1.03 2.32 0.94
C -0.16 1.64 -0.87
C -0.86 0.34 -1.24
C 0.15 -0.74 -0.77
N -0.36 -2.08 -0.54
H 0.24 -1.56 1.99
H 0.65 0.04 2.62
H -0.89 -0.22 1.80
H 1.90 -0.43 0.53
H 0.01 2.70 0.17
H 0.23 2.30 -1.63
H -1.80 0.22 -0.69
H -1.09 0.25 -2.30
H 0.91 -0.82 -1.55
H -0.66 -2.50 -1.41
H -1.17 -2.06 0.06

Product (Å), -11.0 kcal/mol from the start
C 0.13 -0.50 1.81
C 0.86 -0.12 0.52
C 0.79 1.38 0.33
O 1.38 2.20 1.00
C -0.15 1.71 -0.82
C -0.86 0.39 -1.10
C 0.19 -0.68 -0.75
N -0.26 -2.05 -0.60
H 0.18 -1.57 1.98
H 0.59 0.01 2.65
H -0.92 -0.20 1.78
H 1.90 -0.43 0.61
H -0.80 2.55 -0.56
H 0.46 2.02 -1.66
H -1.72 0.27 -0.44
H -1.22 0.29 -2.12
H 0.95 -0.67 -1.54
H -0.58 -2.41 -1.49
H -1.05 -2.09 0.03

Changing bonds at start, saddle and product (Å; atoms numbered as listed): O4-H13 0.96, 1.33, 2.70; C5-H13 2.52, 1.50, 1.09


CC(CC[N+](=O)[O-])P(C)(C)=O → C=CC(C)P(C)(C)=O.O=NO

Start (Å)
C 1.77 -0.86 0.17
C 0.56 0.01 -0.19
C 0.53 1.27 0.68
C -0.27 2.42 0.10
P -1.03 -0.86 -0.11
C -1.02 -1.80 1.43
C -0.97 -2.11 -1.41
O -2.19 0.05 -0.22
N 0.41 3.05 -1.09
O -0.21 3.92 -1.67
O 1.54 2.67 -1.39
H 1.76 -1.12 1.23
H 1.80 -1.78 -0.40
H 2.69 -0.31 -0.03
H 0.67 0.32 -1.23
H 1.55 1.60 0.87
H 0.08 1.05 1.66
H -1.25 2.10 -0.26
H -0.39 3.24 0.80
H -0.93 -1.12 2.28
H -1.97 -2.32 1.51
H -0.21 -2.53 1.47
H -1.89 -2.68 -1.38
H -0.90 -1.61 -2.37
H -0.12 -2.78 -1.29

Saddle point (Å), 51.0 kcal/mol above the start
C 1.68 -0.87 0.01
C 0.42 -0.06 -0.30
C 0.36 1.21 0.52
C -0.55 2.21 0.18
P -1.15 -0.98 -0.11
C -1.06 -1.78 1.51
C -1.07 -2.33 -1.30
O -2.33 -0.12 -0.28
N 0.87 3.51 -0.75
O 0.85 4.56 -1.35
O 1.96 2.89 -0.58
H 1.73 -1.11 1.08
H 1.73 -1.80 -0.55
H 2.56 -0.28 -0.23
H 0.42 0.21 -1.36
H 1.40 1.95 0.05
H 0.61 1.12 1.57
H -1.15 2.15 -0.71
H -0.85 2.96 0.90
H -0.97 -1.02 2.28
H -2.00 -2.32 1.67
H -0.23 -2.48 1.58
H -1.97 -2.93 -1.20
H -1.05 -1.90 -2.30
H -0.20 -2.96 -1.16

Product (Å), +16.7 kcal/mol from the start
C 1.51 -0.66 -0.22
C 0.13 -0.01 -0.21
C 0.01 1.05 0.85
C -0.77 2.12 0.78
P -1.28 -1.16 -0.03
C -1.15 -1.84 1.63
C -0.91 -2.55 -1.12
O -2.58 -0.52 -0.32
N 1.67 4.07 -1.53
O 2.43 4.37 -2.37
O 1.88 2.74 -1.10
H 1.70 -1.19 0.71
H 1.60 -1.37 -1.04
H 2.28 0.10 -0.35
H -0.07 0.45 -1.19
H 1.19 2.62 -0.43
H 0.61 0.88 1.75
H -1.40 2.29 -0.09
H -0.83 2.83 1.59
H -1.39 -1.05 2.35
H -1.88 -2.64 1.74
H -0.15 -2.23 1.84
H -1.77 -3.22 -1.10
H -0.79 -2.18 -2.14
H -0.02 -3.09 -0.82

Changing bonds at start, saddle and product (Å; atoms numbered as listed): C3-H16 1.09, 1.36, 2.35; C4-N9 1.50, 2.14, 3.88; O11-H16 2.50, 1.26, 0.97